Computed reactions and their energies (gas phase, electronic energies; relative to separate molecules; ±0.8 kcal/mol)

C1OOC[N:2]=[N:1]1.ON=[C:4]=C=[CH2:3] → O/N=[C:4](/C#[CH:3])[N:1]1COOC[NH:2]1 (addition): broken C3–H5; formed N1–C4, N2–H5; ΔE = -29.9 kcal/mol

C1OO[CH2:1]N=[N:2]1.C=C=[C:3]=[N:4]O → C=C=[C:3]([N:2]1COO[CH:1]=N1)[NH:4]O (addition): broken C1–H5; formed N2–C3, H5–N4; ΔE = -28.7 kcal/mol